Lowest calculated barriers found (electronic energies, gas phase; reactants and products apart; closed-shell steps only; from a machine-learned potential)

**C1NC/C(=C2\CCOC2)N1**
  C=N/C(CN)=C1/CCOC1   ΔE = 10.6 ± 0.7 kcal/mol   activation energy 61.6 ± 0.7 kcal/mol
  C=NC/C(N)=C1\CCOC1   ΔE = 7.5 ± 0.7 kcal/mol   activation energy 63.1 ± 2.1 kcal/mol


**CCC(C)N=O.NPC(N)=O**
  CC[C@H](C)N1O[C@@H](N)P(N)O1   ΔE = -1.9 ± 0.8 kcal/mol   activation energy 46.3 ± 0.8 kcal/mol
  CCCC.NC(=O)P(N)#[N+][O-]   ΔE = -6.3 ± 0.8 kcal/mol   activation energy 47.8 ± 0.8 kcal/mol


**CCCN1COCC=N1**
  C=C/N=N/CCC.C=O   ΔE = 27.1 ± 0.6 kcal/mol   activation energy 44.3 ± 0.7 kcal/mol
  CCC[NH+]1COC=C[N-]1   ΔE = 31.9 ± 0.6 kcal/mol   activation energy 50.4 ± 0.7 kcal/mol
  CCC/N=C/OCC=N   ΔE = -13.7 ± 0.6 kcal/mol   activation energy 60.8 ± 2.1 kcal/mol
  C1COCN=N1.C=CC   ΔE = 28.1 ± 0.6 kcal/mol   activation energy 64.5 ± 0.6 kcal/mol
  CCCN1COC[C]N1   ΔE = 38.6 ± 0.6 kcal/mol   activation energy 80.9 ± 0.6 kcal/mol
  C1=NNCOC1.C=CC   ΔE = 21.3 ± 0.6 kcal/mol   activation energy 83.9 ± 0.7 kcal/mol
  C1=COCN=N1.CCC   ΔE = 20.1 ± 0.6 kcal/mol   activation energy 84.2 ± 0.7 kcal/mol


**C[Si](C)(C)[C@H](O)C[C@@H]1CO1**
  CC(=O)CC(O)[Si](C)(C)C   ΔE = -29.9 ± 0.7 kcal/mol   activation energy 61.7 ± 2.1 kcal/mol
  CC1CO1.C[Si](C)(C)C=O   ΔE = 19.3 ± 0.7 kcal/mol   activation energy 93.0 ± 0.7 kcal/mol